Lowest calculated barriers found (gas phase, no zero-point energy; reactants and products apart; closed-shell steps only; machine-learned potential)

reaction, barrier, reaction energy (eV)
S=C=C=C=NC1CC1 >> C=CCC(=C=S)C#N  2.57 ± 0.03  -1.07 ± 0.03
S=C=C=C=NC1CC1 >> C1=CC1.N#CC=C=S  2.65 ± 0.03  1.45 ± 0.03
S=C=C=C=NC1CC1 >> C=C/C=N\C=C=C=S  2.67 ± 0.09  0.08 ± 0.03
S=C=C=C=NC1CC1 >> C/C=C/N=C=C=C=S  2.68 ± 0.09  -0.47 ± 0.02
S=C=C=C=NC1CC1 >> N#CC1=CCCC1=S  3.57 ± 0.03  -2.33 ± 0.03
C=NC(O)(F)CCS >> C=NC(=O)CCS.F  1.53 ± 0.02  0.24 ± 0.02
C=NC(O)(F)CCS >> C=N.O=C(F)CCS  1.81 ± 0.02  0.28 ± 0.02
C=NC(O)(F)CCS >> OC1(F)CCSCN1  1.87 ± 0.02  -0.90 ± 0.03
C=NC(O)(F)CCS >> C=N/C(O)=C/CS.F  2.03 ± 0.02  0.75 ± 0.02
C=NC(O)(F)CCS >> C/N=C(/O)F.C=CS  2.52 ± 0.02  0.84 ± 0.02
C=NC(O)(F)CCS >> OC/N=C(/F)CCS  2.97 ± 0.02  0.19 ± 0.02
C=NC(O)(F)CCS >> C=CC(O)(F)N=C.S  3.28 ± 0.02  1.05 ± 0.02
C=NC(O)(F)CCS >> C=NC(C)(O)F.C=S  3.83 ± 0.02  1.12 ± 0.02
C=NC(O)(F)CCS >> C=NC(=O)F.CCS  3.87 ± 0.02  0.39 ± 0.02
CC1C(O)=C1S.CN(S)C#N >> CC1C(S)=C1OC(=N)N(C)S  1.62 ± 0.03  -0.74 ± 0.03
CC1O[SiH2]S1.CCCC=C=S >> CCC[C@H]1[SiH2]O[C@@H](C)SC1=S  0.91 ± 0.04  -1.27 ± 0.03